Calculated relative energies of isomers, kJ/mol (gas phase, electronic energies; best shapes found; from a machine-learned potential)

| isomer | energy |
|---|---|
| CC(=O)OCC=S | 0 |
| CC(=S)OCC=O | 36 ± 3 |
| C[C@]12OC[C@H](O1)S2 | 111 ± 3 |

---

| isomer | energy |
|---|---|
| CNOc1c[nH]cc1C | 0 |
| CNOC1=C(C)CN=C1 | 43 ± 3 |
| CNOC1=CN=CC1C | 59 ± 3 |

---

| isomer | energy |
|---|---|
| O=C1C=C2CCN=C2CC1 | 0 |
| OC1=CC2=C(CC1)N=CC2 | 51 ± 3 |
| CCC1=NCCC1=C=C=O | 156 ± 3 |
| OC1=C=C2CCN=C2CC1 | 212 ± 3 |
| [O-]C1=C=C2CC[NH+]=C2CC1 | 243 ± 3 |
| OC1=C2[C@H]3CC=N[C@@]23CC1 | 256 ± 3 |

---

| isomer | energy |
|---|---|
| O=NNC1=COCC1=O | 0 |
| O=N/N=C1/COC=C1O | 75 ± 3 |
| N#CCOCC(=O)N=O | 92 ± 9 |
| O=C1COCC12N=NO2 | 99 ± 3 |
| O=N/N=C1/COCC1=O | 107 ± 3 |
| O=[N+]=NC1COC=C1[O-] | 199 ± 9 |

---

| isomer | energy |
|---|---|
| OC1CC2(CN1)OCO2 | 0 |
| NCC1(CC=O)OCO1 | 22 ± 3 |
| NCC1(/C=C/O)OCO1 | 54 ± 3 |

---

| isomer | energy |
|---|---|
| CC1=CC(N)C(S)=CC1=O | 0 |
| C[C@H]1C(=O)C=C(S)[C@@H]2N[C@H]12 | 75 ± 3 |
| C=C1C(=O)C[C@@]2(S)[C@@H](N)[C@@H]12 | 79 ± 3 |
| CC(=C/C=N)/C(O)=C\C=S | 115 ± 3 |